Calculated start, saddle point and product (gas phase, electronic energies; ±3 kJ/mol)

CC1(Cl)OCC2=C1N(O)CC2 → Cc1occ2c1N(O)CC2.Cl (loss of hydrogen chloride)

Start (Å)
C -1.70 -0.89 -1.78
C -0.56 0.02 -1.41
Cl 0.73 -0.13 -2.71
O -1.01 1.34 -1.35
C -0.26 2.09 -0.37
C 0.30 1.02 0.50
C 0.12 -0.16 -0.10
N 0.86 -1.20 0.47
O 0.13 -2.41 0.57
C 1.21 -0.68 1.81
C 1.25 0.86 1.64
H -1.34 -1.92 -1.84
H -2.10 -0.60 -2.75
H -2.47 -0.82 -1.02
H -0.95 2.77 0.11
H 0.53 2.66 -0.87
H -0.65 -2.22 1.10
H 2.15 -1.11 2.15
H 0.42 -0.95 2.51
H 2.25 1.19 1.35
H 0.98 1.39 2.56

Saddle point (Å), 108 kJ/mol above the start
C -1.50 -0.94 -2.05
C -0.98 0.01 -1.06
Cl 1.48 0.99 -2.37
O -1.29 1.27 -1.14
C -0.37 2.00 -0.31
C 0.13 1.01 0.61
C -0.19 -0.21 0.09
N 0.54 -1.26 0.63
O -0.23 -2.42 0.89
C 1.13 -0.69 1.87
C 1.26 0.82 1.57
H -0.77 -1.74 -2.17
H -1.66 -0.44 -2.99
H -2.44 -1.38 -1.70
H -0.76 2.96 -0.03
H 0.53 2.02 -1.10
H -0.90 -2.15 1.54
H 2.06 -1.18 2.10
H 0.42 -0.85 2.69
H 2.19 1.02 1.03
H 1.23 1.43 2.47

Product (Å), 4 kJ/mol from the start
C -1.87 -0.97 -1.82
C -1.13 -0.07 -0.91
Cl 2.05 1.56 -2.51
O -1.45 1.27 -0.94
C -0.64 1.93 -0.06
C 0.19 1.04 0.54
C -0.13 -0.23 -0.01
N 0.71 -1.23 0.51
O 0.05 -2.46 0.72
C 1.20 -0.65 1.79
C 1.30 0.87 1.53
H -1.52 -1.99 -1.68
H -1.71 -0.69 -2.86
H -2.94 -0.94 -1.62
H -0.79 2.99 0.01
H 1.23 1.49 -1.53
H -0.73 -2.26 1.26
H 2.14 -1.12 2.07
H 0.45 -0.84 2.57
H 2.26 1.11 1.07
H 1.20 1.44 2.45

Bond lengths, start to saddle to product (Å; atoms in order): C2–Cl3 1.84, 2.96, 3.92; C5–H16 1.09, 1.19, 2.42; Cl3–H16 3.35, 1.89, 1.28


CC1ONCN1PN → C=CN(CNO)PN

Start (Å)
C 0.82 2.00 1.14
C 0.46 1.04 0.04
O 1.69 0.44 -0.44
N 1.48 -0.98 -0.54
C 0.55 -1.20 0.55
N -0.38 -0.07 0.48
P -1.91 -0.24 -0.25
N -1.80 -1.24 -1.60
H 1.23 1.44 1.99
H 1.57 2.71 0.80
H -0.06 2.54 1.47
H -0.03 1.57 -0.79
H 0.96 -1.10 -1.41
H 1.10 -1.20 1.48
H 0.03 -2.15 0.43
H -2.35 -1.23 0.64
H -1.59 -2.22 -1.58
H -1.89 -0.85 -2.52

Saddle point (Å), 228 kJ/mol above the start
C 0.83 1.79 1.22
C -0.34 1.29 0.57
O 1.63 0.48 -0.83
N 1.46 -0.84 -0.40
C 0.48 -0.95 0.66
N -0.65 -0.00 0.46
P -2.05 -0.40 -0.53
N -1.54 -1.23 -1.89
H 1.14 1.28 2.13
H 1.57 1.32 0.32
H 0.84 2.87 1.32
H -1.02 1.96 0.06
H 1.17 -1.36 -1.22
H 0.94 -0.72 1.61
H 0.09 -1.97 0.69
H -2.38 -1.54 0.22
H -1.02 -2.09 -1.82
H -1.27 -0.67 -2.68

Product (Å), 49 kJ/mol from the start
C 0.44 2.08 1.27
C -0.59 1.44 0.70
O 2.22 0.10 -0.40
N 1.45 -1.10 -0.22
C 0.39 -0.84 0.73
N -0.66 0.09 0.34
P -2.06 -0.42 -0.50
N -1.63 -1.08 -2.00
H 1.40 1.62 1.45
H 3.11 -0.20 -0.21
H 0.31 3.12 1.54
H -1.51 1.97 0.50
H 1.02 -1.22 -1.13
H 0.85 -0.49 1.66
H -0.08 -1.81 0.91
H -2.17 -1.67 0.13
H -1.03 -1.88 -2.10
H -1.59 -0.46 -2.79

Bond lengths, start to saddle to product (Å; atoms in order): C1–H10 1.09, 1.25, 3.82; C2–O3 1.45, 2.54, 3.30; O3–H10 2.59, 1.43, 0.96